Calculated start, saddle point and product (gas phase, electronic energies; machine-learned potential, ±0.7 kcal/mol)

C#CC([SiH3])/C(CF)=N/O → C#C/C([SiH3])=C(\CF)NO ([1,3] hydrogen shift)

Reactant (Å):
C -0.1 -0.9 2.8
C -0.4 -0.5 1.7
C -0.8 0.0 0.4
Si -0.9 1.9 0.4
C 0.0 -0.5 -0.7
C 1.5 -0.4 -0.6
F 1.8 0.9 -0.1
N -0.6 -1.1 -1.7
O 0.3 -1.6 -2.7
H 0.2 -1.3 3.7
H -1.8 -0.3 0.1
H -0.8 2.4 -0.9
H 0.2 2.5 1.3
H -2.2 2.3 1.0
H 1.9 -1.1 0.0
H 2.0 -0.5 -1.6
H -0.3 -2.0 -3.3

Transition state (Å), 55.7 kcal/mol above it:
C -0.4 -0.9 3.0
C -0.4 -0.5 1.8
C -0.5 0.0 0.5
Si -1.0 1.8 0.4
C 0.3 -0.5 -0.5
C 1.8 -0.8 -0.5
F 2.5 0.4 -0.4
N -0.5 -0.7 -1.5
O 0.0 -0.6 -2.8
H -0.3 -1.3 4.0
H -1.4 -0.3 -0.7
H -1.1 2.2 -1.0
H -0.0 2.7 1.1
H -2.3 2.0 1.0
H 2.0 -1.4 0.3
H 2.1 -1.2 -1.5
H -0.6 -1.2 -3.4

Product (Å), at 9.2 kcal/mol:
C 0.5 -0.3 3.0
C 0.2 -0.1 1.9
C -0.3 0.3 0.6
Si -1.6 1.6 0.6
C 0.2 -0.4 -0.5
C 1.3 -1.4 -0.4
F 2.5 -0.8 -0.6
N -0.4 -0.2 -1.8
O 0.6 -0.2 -2.8
H 0.9 -0.5 4.0
H -0.9 0.6 -1.9
H -1.9 2.1 -0.8
H -1.1 2.8 1.4
H -2.8 1.1 1.2
H 1.3 -1.9 0.6
H 1.2 -2.2 -1.2
H 0.3 -0.9 -3.4

Bond lengths, start to saddle to product (Å; atoms in order): C3-H11 1.09, 1.56, 2.54; N8-H11 2.37, 1.29, 1.01


CN(C)NC(=O)Nc1ccc(F)cc1 → CN(C)/N=C(\[O-])[NH2+]c1ccc(F)cc1 ([1,3] hydrogen shift)

Reactant (Å):
N -0.7 1.1 0.4
C 0.2 1.7 -0.5
O 0.1 2.9 -0.7
N 1.2 1.0 -1.0
N -1.8 1.8 0.8
C -2.8 1.8 -0.3
C -2.3 1.1 1.9
C 1.6 -0.4 -0.7
C 1.6 -0.9 0.6
C 2.0 -2.2 0.8
C 2.3 -3.0 -0.2
F 2.6 -4.3 -0.0
C 2.3 -2.5 -1.5
C 1.9 -1.2 -1.8
H -0.8 0.1 0.1
H 1.8 1.4 -1.7
H -3.1 0.8 -0.6
H -3.6 2.4 0.1
H -2.4 2.4 -1.1
H -2.6 0.1 1.7
H -1.6 1.1 2.7
H -3.2 1.6 2.3
H 1.4 -0.2 1.4
H 2.0 -2.6 1.8
H 2.5 -3.2 -2.4
H 1.8 -0.9 -2.8

Transition state (Å), 46.6 kcal/mol above it:
N -1.3 0.9 -0.1
C -0.0 1.3 0.0
O 0.7 2.1 0.6
N 0.5 0.3 -1.0
N -2.3 1.7 0.6
C -3.0 2.4 -0.3
C -3.1 0.7 1.3
C 1.5 -0.7 -0.6
C 1.9 -0.8 0.7
C 2.8 -1.7 1.1
C 3.4 -2.5 0.1
F 4.3 -3.5 0.5
C 3.0 -2.5 -1.2
C 2.1 -1.5 -1.6
H -0.7 0.0 -0.9
H 0.7 0.7 -1.9
H -3.5 1.8 -1.1
H -3.8 3.0 0.2
H -2.4 3.1 -0.8
H -3.6 0.0 0.6
H -2.6 0.2 2.1
H -3.9 1.3 1.8
H 1.5 -0.1 1.5
H 3.2 -1.8 2.1
H 3.5 -3.1 -1.9
H 1.7 -1.4 -2.6

Product (Å), at 31.6 kcal/mol:
N -1.6 0.6 0.1
C -0.4 0.9 -0.4
O 0.4 1.7 -0.4
N 0.0 -0.5 -1.2
N -2.1 1.6 0.9
C -2.4 2.8 0.2
C -3.4 1.0 1.5
C 1.2 -1.1 -0.8
C 1.5 -1.2 0.6
C 2.6 -1.8 1.0
C 3.6 -2.2 0.1
F 4.7 -2.8 0.5
C 3.4 -2.0 -1.3
C 2.2 -1.5 -1.7
H -0.8 -1.1 -1.1
H 0.1 -0.2 -2.2
H -3.1 2.6 -0.7
H -2.9 3.5 0.8
H -1.5 3.2 -0.2
H -4.1 0.8 0.7
H -3.1 0.1 2.0
H -3.8 1.8 2.2
H 0.7 -0.9 1.3
H 2.8 -2.0 2.1
H 4.2 -2.3 -2.0
H 2.0 -1.3 -2.8

Bond lengths, start to saddle to product (Å; atoms in order): N1-H15 1.02, 1.36, 2.16; N4-H15 2.48, 1.26, 1.02


O=C1OC(Cl)O1 → O=C=O.O=CCl (retro-[2+2] cycloaddition)

Reactant (Å):
O 0.5 1.9 1.3
C 0.3 0.9 0.6
O -0.1 -0.3 1.0
C -0.1 -0.6 -0.4
Cl -1.7 -1.1 -0.9
O 0.2 0.7 -0.7
H 0.6 -1.4 -0.7

Transition state (Å), 27.4 kcal/mol above it:
O 0.6 1.9 1.3
C 0.3 1.1 0.5
O -0.2 -0.5 1.0
C -0.2 -0.8 -0.2
Cl -1.7 -1.2 -1.0
O 0.2 0.8 -0.7
H 0.6 -1.3 -0.7

Product (Å), at -25.3 kcal/mol:
O 0.7 2.5 1.3
C 0.6 1.9 0.2
O -0.3 -0.9 1.0
C -0.3 -1.4 -0.0
Cl -1.9 -1.6 -0.9
O 0.5 1.4 -0.8
H 0.5 -1.7 -0.7

Changing bonds at start, saddle and product (Å; atoms numbered as listed): C2-O3 1.38, 1.78, 3.11; C4-O6 1.42, 1.79, 3.05